Calculated reactions (gas phase, electronic energies; closed-shell steps only)

{"reactant": "C=C(BCC)C(C)CO", "reactions_kcal_mol": [{"product": "C/C=C(/C)BCC.C=O", "barrier": 45.3, "error": 0.6, "type": "loss of formaldehyde"}, {"product": "CCB[C@H]1COC[C@H]1C", "barrier": 54.5, "error": 0.6}, {"product": "CCB[C@H]1COC[C@@H]1C", "barrier": 54.7, "error": 0.6}, {"product": "CCB1C[C@H]1[C@H](C)CO", "barrier": 57.5, "error": 0.6}, {"product": "C=C(C)C(=C)BCC.O", "barrier": 72.9, "error": 0.6, "type": "loss of water"}, {"product": "C=C(BCC)CC.C=O", "barrier": 91.3, "error": 0.6, "type": "loss of formaldehyde"}]}


{"reactant": "COC(C)(O)S", "reactions_kcal_mol": [{"product": "COC(C)=O.S", "barrier": 29.7, "error": 0.4, "type": "loss of hydrogen sulfide"}, {"product": "CC(O)=S.CO", "barrier": 33.4, "error": 0.4, "type": "loss of methanol"}, {"product": "COC(C)=S.O", "barrier": 38.1, "error": 0.4, "type": "loss of water"}, {"product": "CC(=O)S.CO", "barrier": 41.6, "error": 0.4, "type": "loss of methanol"}, {"product": "C=C(O)OC.S", "barrier": 44.8, "error": 0.4, "type": "loss of hydrogen sulfide"}, {"product": "C=C(O)S.CO", "barrier": 70.9, "error": 0.4, "type": "loss of methanol"}, {"product": "C.COC(O)=S", "barrier": 80.2, "error": 0.5, "type": "loss of methane"}]}


{"reactant": "SC1=CNCCCO1", "reactions_kcal_mol": [{"product": "OCCCNC=C=S", "barrier": 39.2, "error": 0.6}, {"product": "S=C1CNCCCO1", "barrier": 47.8, "error": 0.6, "type": "[1,3] hydrogen shift"}, {"product": "C=CCNCC(=O)S", "barrier": 49.8, "error": 0.6}, {"product": "O=C(S)C1CCCN1", "barrier": 50.7, "error": 2.1, "type": "[1,3] shift of a group"}, {"product": "C=CCN/C=C(\\O)S", "barrier": 71.7, "error": 0.6}, {"product": "C=N/C=C(/S)OCC", "barrier": 106.6, "error": 0.6}]}


{"reactant": "CC[C@H]1CC=C(F)[C@@H]1C", "reactions_kcal_mol": [{"product": "C[C@H]1[C@@H](F)[C@H]2C[C@@H]1[C@@H]2C", "barrier": 77.0, "error": 2.1}, {"product": "C.CCC1C=CC(F)=C1", "barrier": 82.1, "error": 0.6, "type": "loss of methane"}, {"product": "CC[C@H]1C[C@@H]2[C@H](F)[C@]12C", "barrier": 82.8, "error": 2.1}, {"product": "CC[C@H]1C[C@H]2[C@H](F)[C@@]12C", "barrier": 86.3, "error": 2.1}, {"product": "C[C@@H]1[C@@H]2CC[C@@]1(F)CC2", "barrier": 105.2, "error": 0.6}, {"product": "CCC1CC=C=C1C.F", "barrier": 111.8, "error": 0.6, "type": "loss of hydrogen fluoride"}]}


{"reactant": "O=C(O)/C=[O+]\\CC(=O)O", "reactions_kcal_mol": [{"product": "O=C(O)C(O)OCC#[O+]", "barrier": 13.8, "error": 0.4, "type": "[1,4] shift of a group"}]}


{"reactant": "O=C1ONCNC1=S", "reactions_kcal_mol": [{"product": "O=C1ONCN=C1S", "barrier": 36.8, "error": 0.6, "type": "[1,3] hydrogen shift"}, {"product": "C=NOC(=O)C(=N)S", "barrier": 41.8, "error": 0.6}, {"product": "N=CNC(=S)C(=O)O", "barrier": 58.3, "error": 0.6}, {"product": "O=C1O[NH2+]CN=C1[S-]", "barrier": 62.9, "error": 0.6, "type": "hydrogen shift"}, {"product": "OC12ON1CNC2=S", "barrier": 68.5, "error": 0.6}]}